Computed reactions and barriers (electronic energies, gas phase; relative to the pair in contact; products in contact)

C=[N+]([O-])[O-:2].CC/[CH:1]=C/[N+](=O)[O-]>>C=[N+]([O-])[O:2][CH:1](C=[N+]([O-])[O-])CC
formed C1–O2
barrier 9 ± 1 kcal/mol   ΔE = 3 ± 1 kcal/mol

C=[N+]([O-])[O-:2].C[CH2:1]/C=C/[N+](=O)[O-]>>C/[CH:1]=C\C=[N+]([O-])[O-].C=[N+]([O-])[OH:2]
broken C1–H3; formed H3–O2
barrier 15 ± 1 kcal/mol   ΔE = 4 ± 1 kcal/mol

CC/C=C/[N+:1](=O)[O-:2].[O-][N+]([O-])=[CH2:3]>>CC/C=C/[N:1]=O.O=[N+]([O-])[CH2:3][O-:2]
broken N1–O2; formed O2–C3
barrier 25 ± 2 kcal/mol   ΔE = -8 ± 1 kcal/mol

CC/C=C/[N+:1](=O)[O-:2].[O-][N+:4]([O-])=[CH2:3]>>CC/C=C/[N:1]=O.O=[N:4][O-].[O:2]=[CH2:3]
broken N1–O2, C3–N4; formed O2–C3
barrier 29 ± 2 kcal/mol   ΔE = -17 ± 1 kcal/mol

[Cl-:3].[NH2+]=C[CH2:1][S-:2]>>NC=[CH2:1].[S-:2][Cl:3]
broken C1–S2; formed S2–Cl3
barrier 34 ± 1 kcal/mol   ΔE = 21 ± 1 kcal/mol